Calculated reactions (electronic energies, gas phase; relative to separate molecules)

CC1=[CH:3][B:4]1CN.FC12C[N:1]1[S:2]2>>CC1=[CH:3][S:2]C2(F)C[N+:1]2=[B-:4]1CN
broken N1–S2, C3–B4; formed N1–B4, S2–C3
activation energy 92 ± 3 kJ/mol

O=C1O[CH2:1]/C(=C\[S:2][SH:3])C1=O>>O=C1O[CH:1]=C(C=[S:2])C1=O.[SH2:3]
broken C1–H4, S2–S3; formed S3–H4
activation energy 227 ± 3 kJ/mol

O=C1OC/[C:1](=[CH:2]\[S:3][SH:4])C1=O>>O=C1OC[C:1]2(C1=O)[CH2:2][S:3]2=[S:4]
broken S4–H5; formed C1–S3, C2–H5
activation energy 233 ± 9 kJ/mol